Lowest calculated barriers found (gas phase, no zero-point energy; relative to the pair in contact; products in contact)

CC(=O)/C=C\C(C)=O.[NH4+]
* CC1=[O+]C(C)(O)C=C1.N, activation energy 7.9 ± 0.6 kcal/mol, ΔE = +5.2 ± 0.6 kcal/mol

---

C=CC(=O)CC=O.O=[N+]=O
* O=[N+]([O-])OC1=CC[O+]=CC1, activation energy 8.3 ± 0.7 kcal/mol, ΔE = -2.1 ± 0.7 kcal/mol
* C/C=C(\CC#[O+])O[N+](=O)[O-], activation energy 29.8 ± 0.7 kcal/mol, ΔE = -4.2 ± 0.7 kcal/mol

---

C=CC(=O)Cc1cccs1.C=C[O-]
* C=C/C([O-])=C\c1cccs1.C=CO, activation energy 9.8 ± 0.9 kcal/mol, ΔE = +2.2 ± 0.9 kcal/mol
* C=COCC([O-])(C=C)c1cccs1, activation energy 89.0 ± 0.9 kcal/mol, ΔE = +21.5 ± 0.9 kcal/mol

---

C=CC(=O)CC=O.CC#[O+]
* C=CC(=O)/C=C\OC(C)=[OH+], activation energy 24.1 ± 0.4 kcal/mol, ΔE = -1.6 ± 0.4 kcal/mol
* C=C1OC(C)C(=O)CC=[O+]1, activation energy 52.8 ± 0.4 kcal/mol, ΔE = +19.4 ± 0.4 kcal/mol
* CC1CC(=O)[O+]=C1CC=O, activation energy 60.5 ± 0.4 kcal/mol, ΔE = -17.1 ± 0.4 kcal/mol

---

C=CC(=O)CC1CCC1.[F-]
* C=C/C([O-])=C/C1CCC1.F, activation energy 4.9 ± 0.7 kcal/mol, ΔE = -1.0 ± 0.7 kcal/mol
* [O-]/C(=C\CF)CC1CCC1, activation energy 14.6 ± 0.7 kcal/mol, ΔE = +0.5 ± 0.7 kcal/mol
* C=CC(=C)[O-].FC1CCC1, activation energy 81.0 ± 0.8 kcal/mol, ΔE = +19.1 ± 0.7 kcal/mol
* C=C/C([O-])=C/C(F)CCC, activation energy 93.1 ± 0.9 kcal/mol, ΔE = -9.2 ± 0.7 kcal/mol

---

CC/C=C/C(C)=O.[OH-]
* CCC=C=C(C)[O-].O, activation energy 5.7 ± 0.3 kcal/mol, ΔE = -1.2 ± 0.3 kcal/mol